Computed reactions, easiest found (gas phase, electronic energies; relative to separate molecules; products apart, ions in contact; from a machine-learned potential)

{"reactant": "CP[C@H]1[SiH2][C@@H]1[C@H](C)N", "reactions_kcal_mol": [{"product": "C/C=C/C([SiH2]N)PC", "barrier": 23.7, "reaction_energy": -35.9, "error": 0.6}, {"product": "CPC([SiH3])CC(C)=N", "barrier": 67.9, "reaction_energy": -15.0, "error": 0.6}]}

{"reactant": "CC/C=C(/P)CNCN", "reactions_kcal_mol": [{"product": "C=C(P)CCC.N=CN", "barrier": 43.9, "reaction_energy": 3.4, "error": 0.6}, {"product": "CC[C@H]1P[C@H]1CNCN", "barrier": 52.7, "reaction_energy": -1.6, "error": 0.6}, {"product": "C=NC/C(P)=C\\CC.N", "barrier": 60.9, "reaction_energy": 14.8, "error": 0.6, "type": "loss of ammonia"}, {"product": "CCCC1(P)CN1CN", "barrier": 78.6, "reaction_energy": 10.2, "error": 0.6}]}

{"reactant": "CC1=C(C(C)Cl)C1", "reactions_kcal_mol": [{"product": "C=C1C/C1=C\\C.Cl", "barrier": 41.0, "reaction_energy": 16.4, "error": 0.5, "type": "loss of hydrogen chloride"}, {"product": "C=C1C/C1=C/C.Cl", "barrier": 42.5, "reaction_energy": 16.4, "error": 0.5, "type": "loss of hydrogen chloride"}, {"product": "C/C=C1C=C/1C.Cl", "barrier": 48.3, "reaction_energy": 23.0, "error": 0.5, "type": "loss of hydrogen chloride"}, {"product": "C/C=C1C=C\\1C.Cl", "barrier": 48.8, "reaction_energy": 22.9, "error": 0.5, "type": "loss of hydrogen chloride"}, {"product": "C=CC1=C(C)C1.Cl", "barrier": 50.5, "reaction_energy": 16.2, "error": 0.5, "type": "loss of hydrogen chloride"}]}

{"reactant": "C=C1CN1C(=C=O)/C=C\\C", "reactions_kcal_mol": [{"product": "C/C=C\\C1=C([O-])CC2=[N+]1C2", "barrier": 18.1, "reaction_energy": 3.5, "error": 2.2, "type": "ring closure (ring of 5)"}, {"product": "C=C=C/N=C(C=O)/C=C\\C", "barrier": 40.9, "reaction_energy": -14.3, "error": 2.1}, {"product": "C/C=C\\C#COCC1=NC1", "barrier": 50.9, "reaction_energy": 26.1, "error": 0.7, "type": "[3,3] sigmatropic shift"}, {"product": "C=C1CN1C1=CCCC1=O", "barrier": 66.8, "reaction_energy": -32.6, "error": 0.7}]}

{"reactant": "CC(F)NN.CP/C(O)=N\\O", "reactions_kcal_mol": [{"product": "CC(F)NN.CPC(=O)NO", "barrier": 15.6, "reaction_energy": -5.4, "error": 0.8, "type": "hydrogen shift, carried by another molecule"}, {"product": "C/P=C(/O)NO.CC(F)NN", "barrier": 51.9, "reaction_energy": 12.8, "error": 0.8}]}

{"reactant": "CO[C@](C)(Cl)[C@@]1(O)CN1", "reactions_kcal_mol": [{"product": "COC(C)(Cl)C(=O)CN", "barrier": 42.4, "reaction_energy": -16.4, "error": 0.6}, {"product": "C=[NH+]/C(O)=C(/C)OC.[Cl-]", "barrier": 51.8, "reaction_energy": 12.5, "error": 2.1, "type": "loss of chloride"}, {"product": "COC(C)(Cl)C1=NC1.O", "barrier": 68.8, "reaction_energy": 25.0, "error": 0.7, "type": "loss of water"}, {"product": "CC(=O)C1(O)CN1.CCl", "barrier": 73.7, "reaction_energy": 2.8, "error": 0.6, "type": "loss of chloromethane"}, {"product": "COC(C)(Cl)C(=N)CO", "barrier": 74.7, "reaction_energy": -11.6, "error": 2.1}, {"product": "CNC(=O)C(C)(Cl)OC", "barrier": 76.4, "reaction_energy": -31.3, "error": 0.7}, {"product": "C=C(Cl)C1(O)CN1.CO", "barrier": 77.3, "reaction_energy": 25.1, "error": 0.6, "type": "loss of methanol"}, {"product": "COC(C)(Cl)C1=CN1.O", "barrier": 88.7, "reaction_energy": 58.2, "error": 0.6, "type": "loss of water"}]}